Addition, calculated (gas phase, electronic energies; relative to separate molecules; closed-shell steps only)

reaction energy, barrier in kcal/mol
BO.CC(=O)CCO>>BOC(C)(O)CCO  -4 ± 1  40 ± 1
C1=NOOCO1.N=C=NCN>>NC/N=C(/N)C1=NOOCO1  -21 ± 1  54 ± 1
C=CC=C.CC(C)(C)CO>>C/C=C\CC(O)C(C)(C)C  -25 ± 1  51 ± 2
CC(S)/C=C/O.N#CC1CC1>>C[C@H](S)[C@H](C=O)C(=N)C1CC1  -16 ± 1  25 ± 1
C=CC=C.OCS>>C/C=C\CSCO  -21 ± 1  33 ± 1
C=C(F)NN.NC/C=C/CF>>C=C(F)N(N)C(CF)CCN  -20 ± 1  60 ± 1
C=CN(C)C.NCCO>>CC(NCCO)N(C)C  -16 ± 1  53 ± 1
C=C/C=C/OC.CC(=O)CO>>C=C=C[C@H](OC)[C@@](C)(O)CO  +6 ± 1  52 ± 1
C=P(C)(C)C.CO>>COP(C)(C)(C)C  -22 ± 1  3 ± 1
C=CC(=C)C.NC(=O)CO>>C=C(C)C(C)NC(=O)CO  -18 ± 1  62 ± 1
C#CCO.CC(=O)O>>C=C(CO)OC(C)=O  -30 ± 1  30 ± 1
C=P.N#CCO>>C=PC(=N)CO  -14 ± 1  37 ± 1
BO.OCc1cccs1>>OBC1(CO)C=CCS1  -15 ± 1  41 ± 1
CC(=O)CCO.Nc1ccccc1>>C=C(CCO)OC1C=CC(N)=CC1  +33 ± 1  65 ± 1
C=[O+][O-].CO>>OCCOO  -55 ± 1  24 ± 1
B.OCc1ccc(C(F)(F)F)cc1>>B[C@@]1(C(F)(F)F)C=C[C@H](CO)C=C1  -2 ± 1  38 ± 1
C/C=C/CC=O.C/N=C(\S)Cl>>C/C=C/CC(O)S/C(Cl)=N\C  -14 ± 1  29 ± 1
CC(=O)CO.CCO>>CC(O)(CO)CCO  -12 ± 1  77 ± 1
C=COC.NCO>>COC(C)OCN  -21 ± 1  46 ± 1
COCNO.O=C1N=NP1>>COCNOC1(O)N=NP1  -11 ± 1  35 ± 1
C=CC(=C)OC.OCOC(F)(F)F>>C=C(OC)C(C)OCOC(F)(F)F  -14 ± 1  53 ± 1
C=P.N#CCO>>CPN=C=CO  -5 ± 1  28 ± 1
C=CC(=C)C.CO>>C=C(C)CCOC  -12 ± 1  55 ± 1
CC#CCO.O=CO>>C=C=C(CO)C(O)O  -2 ± 1  37 ± 1
C=CC(=C)OC.OC[SiH3]>>C/C=C(\C[SiH2]CO)OC  -30 ± 1  30 ± 1